Calculated relative energies of isomers, kcal/mol (gas phase, electronic energies; best shapes found; from a machine-learned potential, ±0.6 kcal/mol)

CCC(=N)/C(C)=C(\S)Cl < C/C=C(N)\C(C)=C(/S)Cl < CC1=C(N)[C@@H](C)[C@@]1(S)Cl < C=C/C(N)=C(/C)C(S)Cl
0.0, 1.5, 2.0, 3.1

---

CC(=C=C=CN)N=O < CC(C#CC=N)N=O < CC1C(=C=C=N)N1O
0.0, 2.3, 22.0